Isomers, calculated energies in kcal/mol (electronic energies, gas phase; best shapes found; machine-learned potential, ±0.5 kcal/mol)

isomer,energy
C=NC(F)C(=N)Cl,0.0
FC1=C(Cl)NCN1,5.2
C=[NH+][C-](F)C(=N)Cl,21.1
FC1=C(Cl)[NH2+]C[N-]1,27.5
FC1=C(Cl)[N-]C[NH2+]1,36.0